Calculated reaction path (electronic energies, gas phase; ±0.6 kcal/mol)

COC(=N)N(C)CN → C/N=C(\N)OC.C=N

Reactant (Å):
C -1.977 -1.722 -0.927
O -1.255 -0.526 -0.640
C 0.070 -0.687 -0.448
N 0.590 -1.850 -0.474
N 0.685 0.533 -0.260
C 2.058 0.494 0.197
C -0.121 1.671 0.181
N -0.612 1.641 1.541
H -3.001 -1.405 -1.085
H -1.911 -2.418 -0.094
H -1.578 -2.203 -1.817
H 1.585 -1.818 -0.297
H 2.169 0.000 1.168
H 2.686 -0.023 -0.527
H 2.421 1.516 0.280
H -0.969 1.762 -0.486
H 0.504 2.554 0.060
H -1.230 0.852 1.671
H 0.144 1.559 2.207

Transition state (Å), 53.5 kcal/mol above it:
C -1.917 -1.701 -0.591
O -1.242 -0.496 -0.940
C 0.065 -0.401 -0.586
N 0.457 -1.241 0.382
N 0.636 0.668 -1.076
C 2.056 0.823 -0.831
C -0.141 1.661 0.984
N -0.601 0.666 1.692
H -2.890 -1.631 -1.068
H -2.035 -1.803 0.487
H -1.377 -2.570 -0.959
H 1.457 -1.144 0.527
H 2.386 0.551 0.183
H 2.634 0.220 -1.534
H 2.327 1.864 -0.998
H -0.805 2.379 0.522
H 0.913 1.884 1.037
H -1.606 0.557 1.605
H -0.058 -0.355 1.415

Product (Å), at 20.6 kcal/mol:
C -1.504 -1.159 -1.000
O -0.704 0.011 -1.157
C 0.602 -0.112 -0.784
N 0.782 -0.722 0.439
N 1.485 0.330 -1.578
C 2.853 0.299 -1.098
C -1.953 1.410 1.543
N -1.482 0.418 2.188
H -2.444 -0.939 -1.497
H -1.693 -1.386 0.048
H -1.029 -2.012 -1.480
H 1.716 -0.658 0.803
H 2.969 0.800 -0.130
H 3.226 -0.726 -0.996
H 3.491 0.812 -1.812
H -2.626 2.145 1.981
H -1.674 1.529 0.502
H -1.818 0.415 3.149
H 0.062 -0.525 1.128

Changing bonds at start, saddle and product (Å; atoms numbered as listed): N5–C7 1.46, 2.42, 4.77; N8–H19 1.01, 1.19, 2.10; N4–H19 4.36, 1.45, 1.02


NC[C@]1(Cl)O[C@@H](Cl)[C@]1(F)Cl → NC/C(Cl)=C(/F)Cl.O=CCl (retro-[2+2] cycloaddition)

Reactant (Å):
N -1.710 -1.239 -0.112
C -0.561 -1.117 -0.975
C 0.605 -0.285 -0.437
Cl 2.032 -0.589 -1.434
O 0.848 -0.549 0.947
C 0.621 0.793 1.354
Cl 1.985 1.510 2.185
C 0.425 1.226 -0.111
F 1.382 2.027 -0.590
Cl -1.132 1.950 -0.491
H -1.441 -1.589 0.797
H -2.190 -0.360 0.010
H -0.857 -0.698 -1.936
H -0.158 -2.110 -1.166
H -0.254 0.889 1.990

Transition state (Å), 60.9 kcal/mol above it:
N -1.568 -1.180 0.149
C -0.768 -1.028 -1.040
C 0.484 -0.204 -0.902
Cl 1.901 -0.807 -1.501
O 1.333 -0.558 1.318
C 0.697 0.550 1.323
Cl 1.430 1.900 2.319
C 0.562 1.104 -0.252
F 1.649 1.801 -0.616
Cl -0.882 2.078 -0.484
H -0.990 -1.468 0.929
H -2.059 -0.333 0.395
H -1.366 -0.547 -1.819
H -0.469 -2.007 -1.409
H -0.359 0.558 1.624

Product (Å), at 2.6 kcal/mol:
N -0.197 -2.090 -0.052
C -0.326 -1.151 -1.150
C 0.667 -0.021 -1.144
Cl 2.329 -0.483 -1.199
O -1.236 0.089 2.059
C -0.744 1.141 2.297
Cl 0.990 1.413 2.300
C 0.390 1.280 -1.088
F 1.327 2.217 -1.078
Cl -1.184 1.943 -1.010
H 0.727 -2.499 -0.045
H -0.330 -1.616 0.832
H -1.330 -0.731 -1.140
H -0.209 -1.696 -2.088
H -1.280 2.060 2.540

Bond lengths, start to saddle to product (Å; atoms in order): C3–O5 1.43, 2.40, 3.73; C6–C8 1.54, 1.67, 3.57


C=C/C=C/CC(C)CC → CC[C@@H](C)C[C@@H]1C=CC1 (ring closure (ring of 4))

Reactant (Å):
C 1.904 -2.613 -1.780
C 2.629 -1.540 -1.448
C 2.159 -0.440 -0.602
C 1.308 -0.577 0.422
C 0.801 0.560 1.252
C -0.701 0.838 1.081
C -1.542 -0.367 1.490
C -1.012 1.296 -0.343
C -2.446 1.769 -0.540
H 2.319 -3.402 -2.389
H 0.876 -2.718 -1.460
H 3.638 -1.452 -1.837
H 2.551 0.548 -0.824
H 0.964 -1.574 0.676
H 0.992 0.347 2.309
H 1.361 1.463 0.998
H -0.946 1.665 1.756
H -2.600 -0.117 1.541
H -1.241 -0.736 2.472
H -1.428 -1.183 0.775
H -0.328 2.108 -0.604
H -0.794 0.479 -1.035
H -2.600 2.138 -1.552
H -2.687 2.580 0.151
H -3.162 0.966 -0.371

Transition state (Å), 44.3 kcal/mol above it:
C 1.411 -2.353 -0.697
C 2.122 -1.429 -1.522
C 1.993 -0.226 -0.885
C 1.635 -0.564 0.462
C 0.771 0.277 1.367
C -0.667 0.598 0.937
C -1.538 -0.653 0.873
C -0.727 1.398 -0.363
C -2.110 1.964 -0.662
H 1.746 -3.377 -0.543
H 0.352 -2.208 -0.567
H 2.710 -1.675 -2.398
H 2.083 0.776 -1.285
H 2.370 -1.158 0.986
H 0.739 -0.192 2.353
H 1.301 1.230 1.503
H -1.073 1.240 1.727
H -2.596 -0.396 0.825
H -1.388 -1.281 1.752
H -1.307 -1.248 -0.010
H -0.009 2.220 -0.305
H -0.405 0.764 -1.193
H -2.093 2.583 -1.558
H -2.464 2.581 0.166
H -2.841 1.172 -0.824

Product (Å), at 13.1 kcal/mol:
C 1.402 -2.172 0.066
C 1.657 -1.686 -1.344
C 1.860 -0.412 -0.979
C 1.675 -0.689 0.503
C 0.654 0.072 1.348
C -0.700 0.475 0.747
C -1.530 -0.711 0.267
C -0.568 1.545 -0.340
C -1.875 2.274 -0.625
H 2.123 -2.893 0.451
H 0.397 -2.533 0.269
H 1.695 -2.198 -2.295
H 2.116 0.485 -1.525
H 2.631 -0.637 1.032
H 0.470 -0.527 2.246
H 1.136 0.991 1.695
H -1.248 0.941 1.576
H -2.547 -0.406 0.026
H -1.592 -1.484 1.034
H -1.094 -1.152 -0.630
H 0.186 2.274 -0.031
H -0.200 1.087 -1.260
H -1.735 3.048 -1.379
H -2.257 2.752 0.278
H -2.642 1.595 -0.993

Bond lengths, start to saddle to product (Å; atoms in order): C1–C4 3.06, 2.14, 1.57